[1,2] shift of a group, calculated (electronic energies, gas phase; closed-shell steps only)

(reaction energy, barrier; kcal/mol)
C=C(N)B(CC)C(C)=O | C=C(N)[B-](C)(C#[O+])CC | -5.3 ± 0.6 | 16.9 ± 0.6
CC(C)C(N)C[N+](=O)[O-] | CC(C)C(N)CON=O | 3.2 ± 0.6 | 64.5 ± 0.6
O=[N+]([O-])[C@H]1C[C@H]1[N+](=O)[O-] | O=NO[C@H]1C[C@H]1[N+](=O)[O-] | -0.8 ± 0.6 | 69.6 ± 0.6
O=[N+]([O-])C1CC1 | O=NOC1CC1 | 4.8 ± 0.4 | 72.5 ± 0.5
CC#CCC(C)(C)ON | CC#CCC(C)(C)[NH2+][O-] | 13.8 ± 0.6 | 63.9 ± 2.1
O=[N+]([O-])/C=C/C([O-])F | O=CC(F)C=[N+]([O-])[O-] | -2.8 ± 0.6 | 4.5 ± 0.6
ClC1=C2OC(Cl)(C1)[SiH2]2 | Cl[C@]12[C]O[C@](Cl)(C1)[SiH2]2 | -2.4 ± 0.6 | 7.7 ± 0.6
O=[N+]([O-])[C@H]1C[C@@H]1c1ccc(F)cc1 | O=NO[C@H]1C[C@@H]1c1ccc(F)cc1 | 4.8 ± 0.9 | 73.8 ± 0.9
B[C@]1(C)OCO[C@@H]1C | C[BH2-]C1=[O+]COC1C | 10.8 ± 0.6 | 12.9 ± 0.6
CN(C)PBr | CN=[PH](C)Br | 9.1 ± 0.3 | 85.5 ± 2.0
C=N[C@H](C)[C@@H](OC)SNO | C=NC(C)C(OC)[NH+](O)[S-] | 9.8 ± 0.7 | 65.1 ± 0.7
CN(C)C(N)C[N+](=O)[O-] | CN(C)C(N)CON=O | 3.4 ± 0.6 | 66.1 ± 0.7